Easiest reactions found, calculated (gas phase, no zero-point energy; reactants and products apart; from a machine-learned potential)

**O=C1OC1=C=NCCl**
1. O=C=C([O-])C#[N+]CCl; ΔE = 3.5 ± 0.6 kcal/mol; barrier 9.7 ± 0.6 kcal/mol

---

**BrC1=CCSS1.NOC/C=N\S**
1. NOC[C@H](N=S)[C@@]1(Br)CCSS1; ΔE = -8.8 ± 2.2 kcal/mol; barrier 31.8 ± 2.2 kcal/mol
2. NO/C=C\N(S)[C@H]1CSS[C@@H]1Br; ΔE = -15.9 ± 0.8 kcal/mol; barrier 40.8 ± 0.8 kcal/mol
3. NOC/C=N\S[C@H]1CSS[C@@H]1Br; ΔE = -26.8 ± 0.8 kcal/mol; barrier 57.0 ± 0.9 kcal/mol

---

**C=C[C@H](C=O)C(C=N)C=N**
1. C#N.C=CC(C=O)/C=C/N; ΔE = 11.2 ± 0.7 kcal/mol; barrier 36.7 ± 0.7 kcal/mol
2. C=C/C(=C\[O-])C(C=N)C=[NH2+]; ΔE = 35.5 ± 0.7 kcal/mol; barrier 38.9 ± 0.7 kcal/mol
3. N=C/C=C\NC/C=C\C=O; ΔE = -4.3 ± 0.7 kcal/mol; barrier 45.5 ± 0.8 kcal/mol
4. C[C@H]1[C@H](C=O)C1(C=N)C=N; ΔE = -0.9 ± 0.7 kcal/mol; barrier 64.6 ± 0.7 kcal/mol
5. N=CC1CNCC=C1C=O; ΔE = -17.6 ± 0.7 kcal/mol; barrier 67.0 ± 0.7 kcal/mol
6. C=CC1=CO[C@@H](N)[C@H]1C=N; ΔE = -8.5 ± 0.7 kcal/mol; barrier 68.0 ± 0.7 kcal/mol
7. N=CC(C=N)C1=CCOC1; ΔE = 1.4 ± 0.7 kcal/mol; barrier 81.9 ± 0.7 kcal/mol
8. C[C@H]1N=C[C@@H](C=N)[C@H]1C=O; ΔE = -15.4 ± 0.7 kcal/mol; barrier 82.4 ± 0.7 kcal/mol